Isomers by computed energy, kcal/mol (gas phase, electronic energies; best shapes found; ±0.8 kcal/mol)

| isomer | energy |
|---|---|
| C[C@H]1CC(C)(C)[C@@](O)(C#N)C1 | 0 |
| CC(C)(C)C1(C#N)CCCO1 | 7 |
| C=CCC(O)(C#N)C(C)(C)C | 17 |
| C[C@H]1C[C@@](C#N)(C(C)(C)C)O1 | 20 |

---

| isomer | energy |
|---|---|
| CP(C)#CN=O | 0 |
| [C-]#[N+]OP(C)C | 13 |
| CON=C=PC | 24 |